Computed barriers and reaction energies (electronic energies, gas phase; reactants and products apart)

C1NC([NH2:1])=C1N=[O:2]>>C1NC(=[NH:1])/C1=N\[OH:2]
broken N1–H3; formed O2–H3
activation energy 5.6 ± 0.5 kcal/mol   energy change -14.4 ± 0.5 kcal/mol

NC1=C(N=O)[CH2:1][NH:2]1>>NC(C(N=O)=[CH2:1])=[NH:2]
broken C1–N2
activation energy 28.5 ± 0.5 kcal/mol   energy change -11.6 ± 0.5 kcal/mol

NC1=C(N=[O:1])[CH2:2]N1>>NC1=[NH+][CH-:2]/C1=N\[OH:1]
broken C2–H3; formed O1–H3
activation energy 49.3 ± 0.5 kcal/mol   energy change 36.1 ± 0.5 kcal/mol

O=NC1=C([NH2:1])[NH:2]C1>>[O-]/N=C1\C[NH2+:2]C1=[NH:1]
broken N1–H3; formed N2–H3
activation energy 64.0 ± 0.5 kcal/mol   energy change 21.1 ± 0.5 kcal/mol

O=NC1=C([NH2:1])[NH:2]C1>>[O-]/N=C1/C[NH2+:2]C1=[NH:1]
broken N1–H3; formed N2–H3
activation energy 65.5 ± 0.7 kcal/mol   energy change 22.6 ± 0.5 kcal/mol

NC1=C(N=[O:1])C[NH:2]1>>NC1=[N:2]C/C1=N/[OH:1]
broken N2–H3; formed O1–H3
activation energy 66.5 ± 0.6 kcal/mol   energy change -16.2 ± 0.5 kcal/mol

* * *

O=C(CCS)C(/N=C\[NH2:2])=[CH2:1]>>O=C(CCS)/C(=N/C=[NH:2])[CH3:1]
broken N2–H3; formed C1–H3
activation energy 32.0 ± 0.7 kcal/mol   energy change 2.5 ± 0.7 kcal/mol

* * *

CSC1=C(F)[CH2:1][CH:2]=C1>>CSC1=C[CH2:2][CH:1]=C1F
broken C1–H3; formed C2–H3
activation energy 31.5 ± 0.6 kcal/mol   energy change -1.4 ± 0.6 kcal/mol

CSC1=[C:1](F)[CH2:2]C=C1>>CSC1=CC=[CH:2][CH:1]1F
broken C2–H3; formed C1–H3
activation energy 34.8 ± 0.6 kcal/mol   energy change 2.7 ± 0.6 kcal/mol

F[C:2]1=C(S[CH3:1])C=CC1>>F[CH:2]1CC=C[C-]1[S+]=[CH2:1]
broken C1–H3; formed C2–H3
activation energy 79.8 ± 2.1 kcal/mol   energy change 27.9 ± 0.6 kcal/mol

* * *

CCC1=C[NH:1][CH2:2]N=C1Cl>>CC/C(C=[NH:1])=C(\Cl)N=[CH2:2]
broken N1–C2
activation energy 29.1 ± 0.6 kcal/mol   energy change 15.4 ± 0.6 kcal/mol

CCC1=C[NH:1]C[N:2]=C1Cl>>CCC1=C(Cl)[NH:2]C[N:1]=C1
broken N1–H3; formed N2–H3
activation energy 52.0 ± 0.6 kcal/mol   energy change 2.0 ± 0.6 kcal/mol

CCC1=[CH:1]N[CH2:2]N=C1Cl>>CCC1=C(Cl)N=[CH:2]N[CH2:1]1
broken C2–H3; formed C1–H3
activation energy 55.1 ± 0.6 kcal/mol   energy change -2.0 ± 0.6 kcal/mol

CCC1=C[NH:1][CH2:2][N:3]=[C:4]1[Cl:5]>>CC/C(=C/[N:1]=[CH2:2])[C:4]#[N:3].[ClH:5]
broken N1–H6, C2–N3, C4–Cl5; formed Cl5–H6
activation energy 56.7 ± 0.7 kcal/mol   energy change 18.3 ± 0.6 kcal/mol

CC[C:1]1=C[NH:2]C[N:3]=[C:4]1Cl>>CC[C@@:1]12C=[N:2]C[N:3]1[C@H:4]2Cl
broken N2–H5; formed C1–N3, C4–H5
activation energy 86.9 ± 0.6 kcal/mol   energy change 18.2 ± 0.6 kcal/mol

* * *

C=NN1[CH:3]=[CH:4]1.Cc1no[nH:2]/c1=[N:1]\C>>C=NN1[CH:3]([N:1](C)c2c(C)no[n:2]2)[CH2:4]1
broken N2–H5; formed N1–C3, H5–C4
activation energy 14.7 ± 0.9 kcal/mol   energy change -76.2 ± 0.9 kcal/mol

C=NN1[CH:3]=[CH:4]1.Cc1no[nH]/[c:2]1=N\[CH3:1]>>C=NN1[CH2:3][C@@H:4]1[C@:2]1(N=[CH2:1])NON=C1C
broken C1–H5; formed C2–C4, H5–C3
activation energy 23.2 ± 0.9 kcal/mol   energy change -47.9 ± 0.9 kcal/mol

* * *

CC(F)(F)[CH:3]([O:2]C(O)=[CH2:1])[CH3:4]>>CC(F)(F)[CH:3]=[CH2:4].OC([CH3:1])=[O:2]
broken O2–C3, C4–H5; formed C1–H5
activation energy 39.3 ± 0.7 kcal/mol   energy change -9.5 ± 0.7 kcal/mol

C=[C:1]([OH:2])[O:3]C(C)C(C)(F)F>>C=[C:1]=[O:2].CC(C(C)(F)F)[OH:3]
broken C1–O3, O2–H4; formed O3–H4
activation energy 45.1 ± 0.7 kcal/mol   energy change 9.9 ± 0.7 kcal/mol

CC(OC(=[CH2:1])[OH:2])C(C)(F)F>>CC(OC([CH3:1])=[O:2])C(C)(F)F
broken O2–H3; formed C1–H3
activation energy 46.7 ± 0.7 kcal/mol   energy change -28.1 ± 0.7 kcal/mol

CC(F)(F)[CH:3](C)[O:2]C(O)=[CH2:1]>>CC(F)(F)[CH:3](C)[CH2:1]C(O)=[O:2]
broken O2–C3; formed C1–C3
activation energy 67.5 ± 2.1 kcal/mol   energy change -35.5 ± 0.7 kcal/mol

C=C(O)OC(C)[C:1](F)([CH3:2])[F:3]>>C=C(O)OC(C)[C:1](F)=[CH2:2].[FH:3]
broken C1–F3, C2–H4; formed F3–H4
activation energy 69.2 ± 0.7 kcal/mol   energy change 24.8 ± 0.7 kcal/mol

C=C(O)[O:1][CH:2](C(C)(F)F)[CH3:3]>>C=C(O)[OH:1].CC(F)(F)[CH:2]=[CH2:3]
broken O1–C2, C3–H4; formed O1–H4
activation energy 70.3 ± 0.7 kcal/mol   energy change 17.5 ± 0.7 kcal/mol

* * *

COC(Cl)(C([NH2:3])=[C:4]=O)[CH:2]=[CH2:1]>>CO[C@@]1(Cl)C(=[NH:3])[C:4](=O)[C@@H:2]1[CH3:1]
broken N3–H5; formed C1–H5, C2–C4
activation energy 47.0 ± 0.7 kcal/mol   energy change -12.2 ± 0.7 kcal/mol

C=CC(Cl)(O[CH3:1])[C:2](N)=[C:3]=O>>C=C[C@@]1(Cl)O[CH2:1][C@:2]1(N)[CH:3]=O
broken C1–H4; formed C1–C2, C3–H4
activation energy 49.1 ± 0.8 kcal/mol   energy change -8.0 ± 0.7 kcal/mol

C=C[C:1](Cl)(C(N)=[C:4]=O)[O:2][CH3:3]>>C=C/[C:1](Cl)=C(/N)[CH:4]=O.[O:2]=[CH2:3]
broken C1–O2, C3–H5; formed C4–H5
activation energy 49.9 ± 0.7 kcal/mol   energy change -5.9 ± 0.7 kcal/mol

NC(=C=O)[C:2](Cl)(C=[CH2:1])[O:3][CH3:4]>>NC(=C=O)/[C:2](Cl)=C/[CH3:1].[O:3]=[CH2:4]
broken C2–O3, C4–H5; formed C1–H5
activation energy 50.8 ± 0.7 kcal/mol   energy change 9.6 ± 0.7 kcal/mol

* * *

C[C@H]1[C@@H](Br)C[C@@H:1]2S[C@@H:2]12>>C[C@H]1[C@@H](Br)C[CH:1]=[S+][CH-:2]1
broken C1–C2
activation energy 14.5 ± 0.6 kcal/mol   energy change -23.1 ± 0.6 kcal/mol

C[C@H]1[C@@H](Br)C[C@@H:1]2[S:2][C@@H:3]12>>C[C@H]1[C@@H](Br)C[CH:1]=[C:3]1[SH:2]
broken C1–S2, C3–H4; formed S2–H4
activation energy 14.6 ± 2.1 kcal/mol   energy change -53.4 ± 0.6 kcal/mol

C[C@H]1[C@@H](Br)C[C@@H:1]2[S:2][C@@H:3]12>>C[C@H]1[C@@H](Br)C[C:1]([SH:2])=[CH:3]1
broken C1–H4, S2–C3; formed S2–H4
activation energy 15.4 ± 2.1 kcal/mol   energy change -53.1 ± 0.6 kcal/mol